Computed activation energies (electronic energies, gas phase; relative to separate molecules; closed-shell steps only; ±0.7 kcal/mol)

C/C(=C\[O-])C(=O)[O:3][C:2](=O)[CH3:1]>>C/C(=C\[O-])C(=O)[OH:3].O=[C:2]=[CH2:1]
broken C1-H4, C2-O3; formed O3-H4
Ea = 71.3 kcal/mol

CC(=O)[O:4][C:2](=O)/C(=C/[O-:3])[CH3:1]>>CC(=O)[O-:4].O=[C:2]1/C(=C/[OH:3])[CH2:1]1
broken C1-H5, C2-O4; formed C1-C2, O3-H5
Ea = 80.7 kcal/mol

C=CC(C)(C(C=[S:4])=[CH2:3])[CH:1]=[NH:2]>>C=CC1(C)C([CH3:3])=C[S:4][NH:2][C:1]1
broken C1-H5; formed N2-S4, C3-H5
Ea = 56.6 kcal/mol

CCC([SiH3])[SH:1].O=[C:2]1PC[CH:3]1Cl>>CCC([SiH3])[S:1][C:2](=O)PC[CH2:3]Cl
broken S1-H4, C2-C3; formed S1-C2, H4-C3
Ea = 48.5 kcal/mol

C[C@@:1]([C@H](S)CF)([NH2:2])[Cl:3]>>C[C:1](C(S)CF)=[NH:2].[ClH:3]
broken C1-Cl3, N2-H4; formed Cl3-H4
Ea = 22.3 kcal/mol

C[C@@](N)(Cl)[C@H:1]([SH:2])[CH2:3][F:4]>>C[C@@](N)(Cl)[C@H:1]([CH2:3][SH:2])[F:4]
broken C1-S2, C3-F4; formed C1-F4, S2-C3
Ea = 59.5 kcal/mol

FC[C@@H](S)[C@:2](Cl)([CH3:1])[NH2:3]>>FCC(S)[C:2](Cl)=[CH2:1].[NH3:3]
broken C1-H4, C2-N3; formed N3-H4
Ea = 76.4 kcal/mol

O=C[C@:1]12N[C@H](O[C@]1(F)Br)[N:2]2S>>[O-]/C=[C:1]1\N[C@@H]([N:2]=[SH+])O[C@]1(F)Br
broken C1-N2
Ea = 11.8 kcal/mol

CS/[C:3](C)=N\[NH2:4].ONC1C[C:2]1=[CH2:1]>>CS[C@:3](C)(N=[NH:4])[CH2:1][C@@H:2]1C[C@H]1NO
broken N4-H5; formed C1-C3, C2-H5
Ea = 39.5 kcal/mol

C=C(Cl)N=[C:1]=C[O:2][CH2:3][OH:4]>>C=C(Cl)/N=[CH:1]\C=[O:2].[CH2:3]=[O:4]
broken O2-C3, O4-H5; formed C1-H5
Ea = 38.0 kcal/mol

C=C(Cl)N=[C:1]=[CH:2]O[CH2:3][OH:4]>>C=C(Cl)/N=[CH:1]\[CH2:2]O[CH:3]=[O:4]
broken C3-H5, O4-H6; formed C1-H5, C2-H6
Ea = 47.4 kcal/mol

C=C(Cl)N=C=C[O:1][CH2:2][OH:3]>>C=C(Cl)N=C=C[OH:1].[CH2:2]=[O:3]
broken O1-C2, O3-H4; formed O1-H4
Ea = 50.3 kcal/mol

C=C(Cl)[N:1]=[C:2]=COC[OH:3]>>C=C(Cl)[NH:1][C:2]1=COC[O:3]1
broken O3-H4; formed N1-H4, C2-O3
Ea = 50.6 kcal/mol

OCO[CH:2]=C=NC(Cl)=[CH2:1]>>OCO[C:2]#C/N=C(\Cl)[CH3:1]
broken C2-H3; formed C1-H3
Ea = 80.2 kcal/mol

C[C@@:2]1(C#[CH:1])C[C@@H]2C[CH2:3][C@@:4]21F>>C[C:2](=C=[CH2:1])CC1C[CH:3]=[C:4]1F
broken C2-C4, C3-H5; formed C1-H5
Ea = 50.3 kcal/mol